Computed reactant, transition state and product (electronic energies, gas phase; ±0.03 eV)

CC(=S)C(C)(N)C(O)=S → C/C(N)=C(/C)S.O=C=S

18
reactant, positions in Å
C 1.4 0.7 1.6
C 0.0 0.5 1.1
S -1.3 0.8 2.0
C -0.1 -0.1 -0.3
C -1.1 0.8 -1.2
N 1.2 0.0 -1.0
C -0.7 -1.5 -0.3
O -1.9 -1.6 0.3
S 0.1 -2.8 -0.9
H 1.9 1.4 1.0
H 2.0 -0.3 1.5
H 1.4 1.0 2.6
H -1.2 0.3 -2.1
H -0.7 1.8 -1.3
H -2.1 0.9 -0.7
H 1.7 -0.8 -0.7
H 1.0 -0.1 -2.0
H -2.1 -0.8 0.7

18
transition state, 0.96 eV above the reactant
C 1.4 0.6 1.6
C 0.1 0.4 1.0
S -1.3 0.6 2.0
C -0.1 0.0 -0.4
C -1.1 0.7 -1.2
N 1.2 0.0 -1.1
C -0.8 -1.6 -0.2
O -1.9 -1.6 0.3
S 0.2 -2.8 -0.8
H 2.0 1.3 1.0
H 1.9 -0.3 1.6
H 1.3 1.0 2.6
H -1.3 0.2 -2.1
H -0.7 1.7 -1.5
H -2.1 0.8 -0.7
H 1.7 -0.8 -0.8
H 1.0 -0.1 -2.0
H -2.0 -0.3 1.1

18
product, -0.70 eV relative to the reactant
C 1.3 0.1 1.6
C 0.1 0.5 0.8
S -1.3 1.1 1.8
C 0.1 0.7 -0.5
C -1.1 1.1 -1.4
N 1.3 0.5 -1.2
C -1.0 -2.5 -0.1
O -2.0 -2.2 0.4
S 0.3 -3.0 -0.8
H 2.0 0.9 1.6
H 1.7 -0.8 1.1
H 1.0 -0.2 2.6
H -1.2 0.4 -2.2
H -0.8 2.1 -1.9
H -2.0 1.2 -0.8
H 2.0 0.0 -0.8
H 1.1 0.2 -2.2
H -1.7 -0.1 2.2

Bond lengths, start to saddle to product (Å; atoms in order): C4–C7 1.56, 1.75, 3.41; O8–H18 0.98, 1.53, 2.72; S3–H18 2.21, 1.43, 1.34